Loss of methylamine: 6 computed examples (gas phase, no zero-point energy; products apart; closed-shell steps only)

(barrier, reaction energy; kJ/mol)
C=CCN1CC(O)(NC)C=N1>>C=CCN1CC(=O)C=N1.CN  159 ± 3  +40 ± 3
CC/N=C/C(N)(COC)OC>>CC/N=C/C(=O)COC.CN  312 ± 3  +40 ± 3
COC(N)C1CC1>>CN.O=CC1CC1  315 ± 2  +31 ± 2
C=C(N)C(C)(Br)C(=O)CN>>C=C1NC(=O)C1(C)Br.CN  387 ± 3  +73 ± 3
NCC(O)S>>CN.OC=S  398 ± 2  +58 ± 1
N=C(CN)OCCN>>CN.N=C1NCCO1  417 ± 2  +24 ± 2